[R]CC(=O)Cl with dimethylborane: computed barriers against R (gas phase, electronic energies; reactants and products apart; lowest routes found; ±0.6 kcal/mol)

R = acetyl: CBC.CC(=O)CC(=O)Cl → CB(C)Cl.CC(=O)CC=O

barrier, reaction energy (kcal/mol)
R = tert-butyl, 9.4, -26.7
R = isopropyl, 9.9, -27.0
R = aminomethyl, 10.3, -27.5
R = acetyl, 10.4, -28.9
R = chloromethyl, 10.7, -28.3
R = ethynyl, 11.2, -29.3
R = amino, 12.3, -27.1
R = fluoro, 12.6, -29.0